Isomers by computed energy, kcal/mol (gas phase, electronic energies; best shapes found; ±0.6 kcal/mol)

N=C(NO)SC(=O)ON < NOC(=O)/C(=N\O)SN < NOC(=O)/C(NO)=[NH+]/[S-] < NOC(=O)C1(NO)NS1 < NO[C@@]1(O)ON[C@]12NS2
0, 9, 15, 23, 45

CNC1=NCSC1C < C/N=C1\NCSC1C < CNC1=C(C)SCN1 < C=[NH+]/C(NC)=C(/C)[S-] < CN[C-]1[NH+]=CSC1C < CNC1=C(C)[SH+]C[N-]1 < C[NH2+]C1=C(C)SC[N-]1
0, 6, 15, 35, 49, 51, 59